Isomers by computed energy, kcal/mol (gas phase, electronic energies; best shapes found; machine-learned potential, ±0.5 kcal/mol)

isomer,energy
CC1=CNC=CC1,0.0
CC1=CC=CNC1,2.6
CC1(C)C=CN=C1,3.1
CC1C=NC=CC1,3.3
C=C1CC=CNC1,8.5
C[C@]12CN=C[C@H]1C2,10.7
C=N/C=C\C(=C)C,22.1
[C-]#[N+]CC1(C)CC1,27.3
C[C@]12CN[C][C@H]1C2,42.4

isomer,energy
C=C1CC=C1C(C)/N=N/CC,0.0
C=C=C(C=C)C(C)/N=N/CC,5.2
CC/N=N/C(C)=C1\[C@H]2C[C@@]12C,17.0
CC/N=N/C(C)C1=CC=C1C,32.3

isomer,energy
CC1CCCC(=O)C1(F)F,0.0
C[C@H]1CC(=O)C(F)(F)[C@@H]1C,3.9
C=C1O[C@H](C)[C@@H](C)C1(F)F,16.6
C=C1O[C@H](C)[C@H](C)C1(F)F,17.5
C=C1OCCC(C)C1(F)F,18.7
C=CC(C)C(F)(F)C(=C)O,30.0

isomer,energy
C=CC#CC(N)=O,0.0
C=CC#CC(=N)O,10.8
C=C/C=C1N=C/1O,33.0
N=C=C=C=CCO,38.9
OC1=C=C=CCN1,55.8